Partners for C/C=C/S: lowest computed barriers found (gas phase, no zero-point energy; relative to separate molecules; ±2 kJ/mol)

- phosphaethene → CPC(C)C=S (barrier 37 kJ/mol, reaction energy -127 kJ/mol)
- methyl vinyl ether → CO[C@@H](C)[C@@H](C)C=S (barrier 94 kJ/mol, reaction energy -96 kJ/mol)
- isoprene → CC1=CC[C@@H](S)[C@H](C)C1 (barrier 99 kJ/mol, reaction energy -184 kJ/mol)
- phosphoric acid → CCC(S)OP(=O)(O)O (barrier 106 kJ/mol, reaction energy -60 kJ/mol)
- phosphine → CC(P)CS (barrier 199 kJ/mol, reaction energy -96 kJ/mol)